Calculated reactions, lowest barriers found (gas phase, electronic energies; reactants and products apart; closed-shell steps only; from a machine-learned potential, ±1.5 kJ/mol)

Reactions of CC(S)CN

| product | barrier (kJ/mol) | reaction energy (kJ/mol) | kind |
|---|---|---|---|
| C=CCN.S | 280 | 100 | loss of hydrogen sulfide |
| CC(N)CS | 292 | -5 |  |
| C=C(C)S.N | 296 | 56 | loss of ammonia |
| C/C=C\N.S | 299 | 73 | loss of hydrogen sulfide |
| CC=S.CN | 317 | 104 | loss of methylamine |
| CC(=S)CN.[H][H] | 333 | 138 | loss of hydrogen |
| C=N.CCS | 452 | 100 |  |

Reactions of C#N.C=CS

| product | barrier (kJ/mol) | reaction energy (kJ/mol) | kind |
|---|---|---|---|
| N=CCC=S | 105 | -40 | addition |
| C=NCC=S | 146 | -6 | addition |
| C=CSC=N | 216 | -42 | addition |